Easiest reactions found, calculated (gas phase, no zero-point energy; reactants and products apart)

**C=NCC(=C)C(C)S**

| product | reaction energy (kJ/mol) | barrier (kJ/mol) |
|---|---|---|
| C#N.C=C(C)C(C)S | -1 ± 2 | 191 ± 2 |
| C=NC[C@]1(C)S[C@H]1C | -28 ± 2 | 215 ± 2 |
| C=NC[C@]1(C)S[C@@H]1C | -27 ± 2 | 219 ± 2 |
| C=CCN=C.CC=S | 106 ± 2 | 244 ± 9 |
| C/C(S)=C1/CCNC1 | -64 ± 2 | 247 ± 9 |
| C[C@H](S)[C@@]12CCN1C2 | 57 ± 2 | 250 ± 9 |
| C[C@H](S)[C@]12CCN1C2 | 59 ± 2 | 256 ± 9 |


**C#C/N=C1/CO1.SC1(Cl)CNC1**

| product | reaction energy (kJ/mol) | barrier (kJ/mol) |
|---|---|---|
| C#CNC(=O)CSC1(Cl)CNC1 | -256 ± 4 | 21 ± 4 |
| SC1(Cl)C[NH+](/C=[C-]/N=C2/CO2)C1 | 72 ± 4 | 131 ± 4 |
| ClC1(SC[C]/N=C2\CO2)CNC1 | 3 ± 4 | 172 ± 9 |